Loss of hydrogen fluoride, calculated (gas phase, electronic energies; products apart; closed-shell steps only; from a machine-learned potential, ±0.6 kcal/mol)

barrier, reaction energy in kcal/mol
C/C=C/C(C)(F)CC → CC=C=C(C)CC.F: 69.0, +26.9
C=C1OP[C@@]2(P)C[C@]1(F)C2 → C=C1OPC2(P)C=C1C2.F: 90.0, +53.0
CC1(F)CC(=O)CC=C1S → CC1=C(S)C=CC(=O)C1.F: 54.7, +9.9
CCC(F)C#CN → C/C=C/C#CN.F: 56.7, +10.1
CN1SCC2(F)CN12 → CN1SC=C2CN21.F: 79.0, +42.0
C[C@]1([C@](N)(F)/C=C/F)CN1 → C#C[C@@](N)(F)[C@@]1(C)CN1.F: 79.5, +29.9